Isomers by computed energy, eV (gas phase, no zero-point energy; best shapes found; ±0.03 eV)

| isomer | energy |
|---|---|
| O=P(O)(O)OC(F)CO | 0.00 |
| OP1(O)(O)OCC(F)O1 | 0.07 |
| O=P([O-])(O)[OH+]C(F)CO | 1.19 |
| O=P([O-])([OH2+])OC(F)CO | 1.20 |
| OC1C(F)OP1(O)(O)O | 1.41 |
| OCC1(F)OP1(O)(O)O | 2.01 |